Computed reactions, easiest found (gas phase, no zero-point energy; reactants and products apart; from a machine-learned potential)

COC(=C=O)N1CC(O)O1

| product | barrier (eV) | reaction energy (eV) | kind |
|---|---|---|---|
| CO/C(=N/CC=O)C(=O)O | 0.35 ± 0.03 | -3.76 ± 0.03 |  |
| COC1=NCC(O)OC1=O | 0.51 ± 0.09 | -4.07 ± 0.03 | [1,3] shift of a group |
| C=NC(=C=O)OC.O=CO | 0.80 ± 0.09 | -1.91 ± 0.03 | retro-[2+2] cycloaddition |

CSC(C)/C(F)=C\O

| product | barrier (eV) | reaction energy (eV) | kind |
|---|---|---|---|
| C/C=C(\F)C=O.CS | 1.39 ± 0.03 | 0.47 ± 0.02 | loss of methanethiol |
| C/C=C(\F)CO.C=S | 2.00 ± 0.02 | 1.14 ± 0.03 |  |
| C/C=C(/F)CO.C=S | 2.13 ± 0.03 | 1.20 ± 0.03 |  |
| C.CS/C=C(\F)C=O | 2.88 ± 0.02 | 0.40 ± 0.02 | loss of methane |
| C.CS/C=C(/F)C=O | 3.20 ± 0.02 | 0.47 ± 0.02 | loss of methane |

CC1(C)NSC=C1S

| product | barrier (eV) | reaction energy (eV) | kind |
|---|---|---|---|
| CC1(C)NSCC1=S | 2.04 ± 0.02 | -0.09 ± 0.02 |  |
| CC1(C)N=[S+][CH-]C1S | 2.52 ± 0.02 | 0.83 ± 0.02 | hydrogen shift |

N[C@H](O)[C@]1(CF)C[C@H]1O

| product | barrier (eV) | reaction energy (eV) | kind |
|---|---|---|---|
| N.O=C[C@]1(CF)C[C@H]1O | 1.74 ± 0.03 | 0.40 ± 0.03 | loss of ammonia |
| N=C[C@]1(CF)C[C@H]1O.O | 2.39 ± 0.03 | 0.46 ± 0.03 | loss of water |
| C[C@@](C=O)(CF)[C@H](N)O | 3.18 ± 0.03 | -0.77 ± 0.03 |  |
| N[C@H](O)[C@H](CF)CC=O | 3.23 ± 0.03 | -0.73 ± 0.03 |  |

C=C1CN=C1C.CC1(S)CCS1

| product | barrier (eV) | reaction energy (eV) | kind |
|---|---|---|---|
| CC1=NC[C@]1(C)S[C@]1(C)CCS1 | 1.82 ± 0.04 | -1.06 ± 0.04 | addition |
| C=C=NCC=C.CC1(S)CCS1 | 2.97 ± 0.04 | 0.35 ± 0.04 |  |

F[C@H]1N=C=C[C@@H]2O[C@H]12

| product | barrier (eV) | reaction energy (eV) | kind |
|---|---|---|---|
| N#C/C=C/O/C=C/F | 1.21 ± 0.09 | -1.74 ± 0.02 |  |
| OC1C=C=NC(F)=C1 | 3.03 ± 0.03 | -0.51 ± 0.02 |  |

FCC1=C2OCC2C1

| product | barrier (eV) | reaction energy (eV) | kind |
|---|---|---|---|
| C=CCC(=C=O)CF | 0.70 ± 0.02 | -2.47 ± 0.02 |  |
| C=C(CF)C1=CCO1 | 1.01 ± 0.02 | -1.64 ± 0.02 | ring opening |

CC(C)SN1NO1.FC1=NCN=N1

| product | barrier (eV) | reaction energy (eV) | kind |
|---|---|---|---|
| CC(C)SN1NO1.FC1=NNC=N1 | 0.88 ± 0.04 | -1.13 ± 0.04 | hydrogen shift, carried by another molecule |